Calculated relative energies of isomers, kcal/mol (gas phase, electronic energies; best shapes found; ±0.6 kcal/mol)

| isomer | energy |
|---|---|
| N=C/C(=C\N)CSCN | 0.0 |
| N=C/C(=C/N)CSCN | 4.5 |
| NCSCC1=CNC1N | 25.1 |

---

| isomer | energy |
|---|---|
| CC1(C)PCC1=O | 0.0 |
| C=C(C)C(=O)CP | 6.9 |
| C=C(C)/C(O)=C/P | 13.7 |

---

| isomer | energy |
|---|---|
| CCC1=CC(=S)CCC1 | 0.0 |
| CCC1=CCCC(S)=C1 | 6.7 |
| SC1=CC2(CCC1)CC2 | 15.2 |
| CCC1=C[C@@]2(S)C[C@H]2C1 | 19.0 |
| C=CC/C(=C\C=S)CC | 27.9 |
| C=C(CC)CCC=C=S | 33.7 |

---

| isomer | energy |
|---|---|
| COCC1=CSCCC1 | 0.0 |
| CC(=S)C1(CO)CCC1 | 9.5 |
| C=CC/C(=C\S)COC | 22.7 |
| COCC1(C=S)CCC1 | 24.5 |
| COCC1(CS)C=CC1 | 30.4 |